Loss of methylamine, calculated (gas phase, electronic energies; closed-shell steps only; from a machine-learned potential)

barrier in kcal/mol
- CN[C@](O)(F)[C@H](N)OC → CN.CNC(O)(F)C=O: 72.2 ± 0.6
- CNCC(F)=C(O)O → C=C(F)C(=O)O.CN: 17.8 ± 0.6
- CNC(C)(CN)C(C)=C=N → C=C(CN)C(C)=C=N.CN: 70.3 ± 0.7
- CN[C@](O)(F)[C@H](N)OC → CN.COC(N)C(=O)F: 38.0 ± 0.6
- CNC1(ON)CN1 → CN.NOC1=NC1: 58.5 ± 0.5
- CNC(C)C → C=CC.CN: 69.6 ± 0.3